Retro-[2+2] cycloaddition: 6 computed examples (gas phase, electronic energies; products apart; closed-shell steps only; machine-learned potential, ±0.5 kcal/mol)

(reaction energy; kcal/mol)
CN[C@@H]1N[C@H](C)O1 | CC=O.CNC=N | -3
CN1NNC1=O | CN=N.N=C=O | -12
CN(C#N)C1C=NC1 | C#N.C=CN(C)C#N | -6
CN1CNC1CN | C=NC.N=CCN | +7
C[C@@H]1O[C@H]2C[C@@]12F | CC=O.FC1=CC1 | +29
C/C=C(\C)SC1=C(C)C(C)C1 | C=CC.CC#CS/C(C)=C/C | +35